Easiest reactions found, calculated (gas phase, electronic energies; relative to separate molecules; products apart, ions in contact; closed-shell steps only)

Start: C=CO[C@H]1C(F)=C=N[C@@H]1N

| product | barrier (kcal/mol) | reaction energy (kcal/mol) | kind |
|---|---|---|---|
| C=CO[C@H](C=N)[C@@H](F)C#N | 9.4 ± 2.1 | -70.1 ± 2.1 |  |
| C=COC1=C(F)[C-]=NC1[NH3+] | 46.0 ± 2.2 | 5.7 ± 2.1 | [1,3] hydrogen shift |

Start: C=N/C=C1/CO1.S=C1N2CC12S

| product | barrier (kcal/mol) | reaction energy (kcal/mol) | kind |
|---|---|---|---|
| S[C@]12CN1[C@@]21CN=C[C@]2(CO2)S1 | 19.0 ± 0.8 | -42.0 ± 0.8 | [4+2] cycloaddition |
| S=C1N2C[C@]12SC/N=C\[C@H]1CO1 | 29.1 ± 0.8 | -24.3 ± 0.8 | addition |

Start: BrCOC#COC1=CN1

| product | barrier (kcal/mol) | reaction energy (kcal/mol) | kind |
|---|---|---|---|
| C#CNC(=C=O)OCBr | 18.8 ± 0.7 | -77.9 ± 0.7 |  |

Start: C/C=[O+]/COC

| product | barrier (kcal/mol) | reaction energy (kcal/mol) | kind |
|---|---|---|---|
| C=O.C=[O+]CC | 25.9 ± 0.2 | 14.0 ± 0.2 | loss of formaldehyde |
| CCO/C=[O+]/C | 45.0 ± 0.2 | -14.3 ± 0.2 | [1,3] hydrogen shift |
| C/C=[O+]/C.C=O | 58.2 ± 0.3 | 5.3 ± 0.2 | loss of formaldehyde |
| C.C1=[O+]COC1 | 60.1 ± 0.3 | 15.1 ± 0.3 | loss of methane |

Start: C/C(ON)=C(/C)[SiH2]N

| product | barrier (kcal/mol) | reaction energy (kcal/mol) | kind |
|---|---|---|---|
| C=C=C(C)[SiH2]N.NO | 79.2 ± 0.6 | 28.2 ± 0.6 |  |
| C[C@H](ON)[C@@]1(C)N[SiH2]1 | 82.4 ± 0.6 | 28.8 ± 0.6 |  |

Start: O=C=CN1CCOC1(Cl)N=S

| product | barrier (kcal/mol) | reaction energy (kcal/mol) | kind |
|---|---|---|---|
| O=C1/C=N\CCO/C(Cl)=N/S1 | 3.3 ± 2.1 | -29.7 ± 2.1 | [3,3] sigmatropic shift |
| O=C1SN=C2OCCN2C1Cl | 8.8 ± 2.1 | -66.3 ± 2.1 |  |

Start: CN(N)C(=C=S)CNS

| product | barrier (kcal/mol) | reaction energy (kcal/mol) | kind |
|---|---|---|---|
| CN(N)C1=C([S-])[SH+]NC1 | 13.0 ± 0.6 | 8.1 ± 0.6 | ring closure (ring of 5) |
| CN(N)C1=C([S-])[NH+](S)C1 | 15.5 ± 0.7 | 9.1 ± 0.6 | ring closure (ring of 4) |

Start: CC1[SiH2]OC=C1N

| product | barrier (kcal/mol) | reaction energy (kcal/mol) | kind |
|---|---|---|---|
| CC1[SiH2]OCC1=N | 67.4 ± 0.5 | -3.2 ± 0.5 | [1,3] hydrogen shift |
| CC1=C([NH3+])[CH-]O[SiH2]1 | 78.1 ± 0.5 | 63.7 ± 0.5 | [1,3] hydrogen shift |
| CC[SiH2]OC=C=N | 104.5 ± 0.5 | 26.2 ± 0.5 |  |